Computed reactions, easiest found (gas phase, electronic energies; products apart)

reaction, reaction energy, barrier (kcal/mol)
CC1=C=C[C@H]2C[C@@H]1C2>>C=CC/C=C\C#CC  -29.4 ± 0.3  28.4 ± 2.0
CC1=C=C[C@H]2C[C@@H]1C2>>C#C/C(C)=C\CC=C  -27.3 ± 0.4  29.3 ± 2.0
CC1=C=C[C@H]2C[C@@H]1C2>>CC#CCC1C=CC1  -19.2 ± 0.4  53.2 ± 0.3
CC1=C=C[C@H]2C[C@@H]1C2>>C#C[C@@H](C)[C@@H]1C=CC1  -16.1 ± 0.4  53.6 ± 0.3
C=C1OCN(CC)/C1=C/Br>>C=C.C=C1OCN=C1CBr  9.0 ± 0.7  49.9 ± 0.7
C=C1OCN(CC)/C1=C/Br>>CCN1COC2=C1C(Br)C2  27.9 ± 0.7  66.8 ± 0.7
CC1N=CC(N)=C1S>>Cc1[nH]cc(N)c1S  -10.4 ± 0.6  35.0 ± 0.6
CC1N=CC(N)=C1S>>C[C@@H]1N=CC(=[NH2+])[C@@H]1[S-]  25.6 ± 0.6  37.8 ± 0.6
CC1N=CC(N)=C1S>>C[C@@H]1N=CC(=[NH2+])[C@H]1[S-]  25.6 ± 0.6  37.9 ± 0.6
CC1N=CC(N)=C1S>>CC1(S)C=NC=C1N  5.9 ± 0.6  50.8 ± 0.6
CC1N=CC(N)=C1S>>Cn1cc(N)c(S)c1  -2.5 ± 0.6  53.8 ± 0.6
CC1N=CC(N)=C1S>>C=NC(C)C(S)=C=N  35.6 ± 0.6  110.1 ± 2.1